Loss of acetylene: 6 computed examples (electronic energies, gas phase; products apart; closed-shell steps only; ±0.7 kcal/mol)

reaction energy, barrier in kcal/mol
C#CS/C(C)=C\O | C#C.CC(=S)C=O | 16.0 | 48.0
C=CSC(=C)/C(=C/O)C(C)N | C#C.CC(=S)/C(=C/O)C(C)N | 26.9 | 65.7
C=CC(N)(CO)C(=C)C | C#C.CC(C)=C(N)CO | 35.4 | 68.2
C=CC(Cl)/N=C/C | C#C.CC/N=C\Cl | 39.2 | 72.6
C=CN(C=S)/C(=C\C)CC | C#C.CCC(CC)=NC=S | 42.3 | 77.0
C=COC(=S)NC1CCC1 | C#C.OC(=S)NC1CCC1 | 27.9 | 82.7